[R]NC(=O)NCC#N ([1,3] hydrogen shift): calculated barriers for 6 substituents R (electronic energies, gas phase; lowest routes found; from a machine-learned potential, ±3 kJ/mol)

R = methylthio: CSNC(=O)NCC#N → CS/N=C(/O)NCC#N

barrier, reaction energy (kJ/mol)
- carboxy  170  49
- methylthio  189  68
- methyl  200  71
- isopropyl  203  77
- H  203  67
- ethyl  204  76